Loss of water, calculated (electronic energies, gas phase; closed-shell steps only; from a machine-learned potential)

barrier in kJ/mol
CNOC(O)(O)SC → CNOC(=O)SC.O: 173 ± 2
C/C=C\CC(C)(C)O → C/C=C\C=C(C)C.O: 289 ± 1
NCC(Br)/C(O)=C/CO → C=CC(=O)C(Br)CN.O: 131 ± 3
C=CC1=C(CBr)C1NO → C=CC1=C(CBr)C1=N.O: 298 ± 3
C[C@H](CS)O[C@@H](C)O → C=COC(C)CS.O: 270 ± 2
OC1CCCC(=S)C1 → O.S=C1C=CCCC1: 253 ± 2
OC1(F)C=CNC1 → FC1=CC=NC1.O: 273 ± 2
OC1CCCC(=S)C1 → O.S=C1CC=CCC1: 311 ± 2
CO/N=C(/CCl)N(C)O → C=N/C(CCl)=N\OC.O: 260 ± 3
BN=CC(C)(O)C1CCC1 → BN=C=C(C)C1CCC1.O: 325 ± 3